Computed barriers and reaction energies (electronic energies, gas phase; from a machine-learned potential)

C[C@@H]1[C@@:1]23[N:2]4[C@:3]2([C@:4]14O)[O:5]3 → CC1[C:1](=[O:5])[N:2]=[C:3]=[C:4]1O (rearrangement): broken C1-C3, N2-C4, C3-O5; Ea = 11 ± 2 kJ/mol; ΔE = -323 ± 9 kJ/mol

C[C@@H]1[C@@:1]23[N:2]4[C@:3]2([C@:4]14O)[O:5]3 → CC1[C:1]#[N+:2][C:3]([O-:5])=[C:4]1O (rearrangement): broken C1-C3, C1-O5, N2-C4; Ea = 41 ± 2 kJ/mol; ΔE = -301 ± 9 kJ/mol